Calculated relative energies of isomers, kJ/mol (gas phase, electronic energies; best shapes found; machine-learned potential, ±1.8 kJ/mol)

O=c1ccnco1  0
O=C1C=CNC1=O  13
O=C1N=CC=C1O  66
O=C1C=CN=C1O  74
O=C1NC=C=C1O  264

---

CN1[C]CCC1=N  0
C#CN(C)C(C)=N  20
C#CN(C)C(=C)N  67

---

O=C(CCl)CCl  0
O=CC(Cl)CCl  11
OC/C(Cl)=C/Cl  52
ClCC1(Cl)CO1  91
ClC1(Cl)COC1  105

---

CCC(=O)C(C)CN  0
C=CC(O)(CC)CN  54
CC[C@]1(CN)O[C@@H]1C  97
CC[C@]1(CN)O[C@H]1C  99

---

CC(=O)C[SiH2]O  0
C/C(=C\O)O[SiH3]  158
CC(=O)C(O)[SiH3]  195
C/C(O)=C(\O)[SiH3]  244

---

CP(F)C(N)S  0
CP(S)C(N)F  28
C[PH]1(F)SC1N  39
CP(F)C([NH3+])[S-]  71